Loss of hydrogen bromide, calculated barrier and reaction energy (gas phase, no zero-point energy; reactants and products apart; closed-shell steps only; ±3 kJ/mol)

barrier, reaction energy in kJ/mol
- CC(O)/C=C/O.NC(=O)Br → Br.CC(O)/C=C/O.N=C=O: 87, +57
- CC1(Br)C=CCC1 → Br.CC1=CC=CC1: 128, +75
- C=C(/C(Br)=N/O)C(C)S → Br.C=C(C#[N+][O-])C(C)S: 141, +111
- OC(=S)C(O)Br → Br.O=CC(O)=S: 165, +57
- O=NC1=C(OS)CC(Br)O1 → Br.O=Nc1occc1OS: 166, +10
- CC(C(C)(C)N)C(C)(C)Br → Br.C=C(C)C(C)C(C)(C)N: 169, +72
- CC(C(C)(C)N)C(C)(C)Br → Br.CC(C)=C(C)C(C)(C)N: 185, +88
- O=C(Br)CC(O)C(=O)O → Br.O=C=CC(O)C(=O)O: 187, +131
- C[C@@H]1CS[C@@H](C)[C@@]1(C)Br → Br.CC1=C(C)C(C)SC1: 192, +72
- CC#C[C@@H]1[C@@H](F)[C@H]1Br → Br.CC#CC1=CC1F: 316, +126